Isomers by computed energy, kJ/mol (gas phase, electronic energies; best shapes found; ±3 kJ/mol)

C/C=C1/S/C(=N/N)N=C1N  0
C/C=C1/S/C(=N\N)N=C1N  3
CC1S/C1=C(/N)N=C=NN  202
C/C=C1/SC1(N)N=C=NN  209

C=CC(=C)/C=C\N=C  0
C=C=C1C=CN(C)C1  3
C=C1C/C1=C\C=N\C  100
C=C=C1C[C]N(C)C1  122
C#C[C-]1C=C[NH+](C)C1  194

CC[C@H]1NCC[C@H]1NC  0
CC/C=N\CCCNC  51
CC[C]NCCCNC  179

CC/[N+]([BH2-]C=N)=C/N=C=O  0
C/C=[N+]1\[BH2-][C@H](N)[C@H]1N=C=O  20
B[C@H](N)[C@@H](N=C=O)NC=C  109
C[C@H](OC#N)[N+]1=C[C@@H](N)[BH2-]1  151
C/C=[N+]1\[BH2-]C(N)\C1=N\[C]O  240

CC/N=C(\S)NC  0
CCN/C(S)=N/C  0
CC[NH2+]/C([S-])=N/C  41

CCON1CC(Cl)C1=S=O  0
CCON1CC=C1S(=O)Cl  37
C=C/C(=N/OCC)SOCl  101
CCON1CC=C1SOCl  195
CCO[S+](OCl)[C-]1C2CN12  299

C=C(NC)C(=O)C(C)=O  0
C=N/C(C)=C(\O)C(C)=O  5
CC(=O)C1(O)CN=C1C  28
C=NC(=C)/C(O)=C(/C)O  66

C=C1C=CP(O)N1  0
Cc1cc[p+]([O-])[nH]1  1
C=CC(=C)NP=O  27
C=C1CC2OP2N1  70
C=CC(=C)/N=P\O  72

C[C@H]1ONO[C@H]1O  0
CC(C=O)ONO  33
C/C(=C/O)ONO  44
C/C(=C\O)ONO  63

C/C=C1\CN(C)SN1  0
CC#CCN(C)SN  59
C=C=[C-]C[NH+](C)SN  324